Isomers, calculated energies in kcal/mol (gas phase, electronic energies; best shapes found; machine-learned potential, ±0.6 kcal/mol)

isomer,energy
N=CC(=O)CCC[SiH3],0.0
N=C/C(O)=C/CC[SiH3],1.2
N=C[C@@H](O)[C@@H]1CC[SiH2]1,6.4
[NH2+]=C/C([O-])=C/CC[SiH3],19.5
N/C=C(/O)[C@@H]1C[C@H]1[SiH3],19.7

isomer,energy
C[C@@H]1CSC[C@H](C)N1C,0.0
C/C=C/SCC(C)NC,16.8
C=CCSCC(C)NC,17.5
CC(C)N(C)C(C)C=S,19.8

isomer,energy
C=C[C@@]1(C(C)C)[C@H](C)N1C,0.0
C=C=C(C(C)C)C(C)NC,1.4
C#C[C-](C(C)C)C(C)[NH2+]C,51.5

isomer,energy
CC=C=C(O)N=N,0.0
C#C/C(O)=N\NC,1.5
C=C=C(O)/N=N/C,3.2

isomer,energy
O=C1CCNC(=O)O1,0.0
O=C=NCCC(=O)O,4.0
O=C1CCN=C(O)O1,12.4
O=C1NCC=C(O)O1,17.8
O=C=CCNC(=O)O,19.4
C=NC(=O)OC(C)=O,24.1
C=CC(=O)OC(=N)O,26.2

isomer,energy
S=C(Cl)/C(Br)=C1/CCOC=N1,0.0
S=C=C(Br)C1=NC(Cl)OCC1,8.1
S=C1C(Br)=C2CCOC(Cl)N12,18.4
O=CCC(/N=C/Cl)C(Br)=C=S,19.3
S[C]/C(Br)=C1/CCOC(Cl)=N1,39.5

isomer,energy
[C-]#[N+]C(Cl)=C=C,0.0
C=C=[C-][N+]#CCl,30.6
C=C1C2=NC12Cl,34.7

isomer,energy
CC1=CC(=O)NCC1,0.0
CC1=CC(O)=NCC1,10.6
C=C1C=C(O)NCC1,20.9
CC1=CCNC(O)=C1,22.2
C=C/C(C)=C\C(=N)O,26.1
C=NC(=O)C=C(C)C,29.1
C=NC(=O)CC(=C)C,32.1
CC1=CC[NH2+]C([O-])=C1,36.0

isomer,energy
CCC#CNC=S,0.0
C=C=C(C)/N=C/S,3.8
CCC#C/N=C/S,7.0
CC=C=C=NCS,16.2
SCN=C=C1CC1,21.2

isomer,energy
CCC1=NCC(=O)C1(C)CC,0.0
CCC1=[NH+]C=C([O-])C1(C)CC,22.2
C/C=C(C)/C(CC)=N\CC=O,29.3
CC/C(C)=C(CC)/N=C\C=O,30.6
CC/C(C)=C(CC)\N=C/C=O,31.4